Computed activation energies (electronic energies, gas phase; closed-shell steps only)

reaction, barrier (kJ/mol)
C=C1[C@H]2CN[C@]1(C)SC2 -> C=C1C(C)=NCC1CS | 138 ± 3
C=C1[C@H]2CN[C@]1(C)SC2 -> C=NC1(C)SCC=C1C | 284 ± 9
C=C1[C@H]2CN[C@]1(C)SC2 -> C[C@@]12[C@H]3N[C@]1(C)SC[C@H]32 | 310 ± 3
C[N+](C)=C(O)S[B-]12NN1C2(Cl)Br -> C[N+](C)=C(O)S[B-](=N)/N=C(/Cl)Br | 58 ± 4
C[N+](C)=C(O)S[B-]12NN1C2(Cl)Br -> CN(C)C(=O)[SH+][B-]12NN1C2(Cl)Br | 145 ± 4
CCC(CC)C(=O)O -> CCCCC.O=C=O | 323 ± 1
CCC(CC)C(=O)O -> CCC(CC)=C(O)O | 330 ± 1
CCC(CC)C(=O)O -> CCC(=C=O)CC.O | 345 ± 1